Lowest calculated barriers found (gas phase, no zero-point energy; reactants and products apart; closed-shell steps only; from a machine-learned potential)

CC1=C(CBr)NOC1

| product | barrier (kcal/mol) | reaction energy (kcal/mol) |
|---|---|---|
| CC(C=O)C(=N)CBr | 39.1 ± 2.1 | -36.7 ± 0.6 |
| Br.C=C1CONC1=C | 42.2 ± 0.6 | 22.2 ± 0.6 |
| Br.C=C1NOC=C1C | 53.7 ± 0.6 | 11.2 ± 0.6 |
| CC1=C(CBr)[N-][OH+]C1 | 56.4 ± 0.6 | 45.6 ± 0.6 |

ON1[C@@H]2C[C@@H]21.[SiH3]C/N=C/Br

| product | barrier (kcal/mol) | reaction energy (kcal/mol) |
|---|---|---|
| [SiH3]CN[C@@H](Br)ON1[C@@H]2C[C@@H]21 | 48.7 ± 0.7 | -19.1 ± 0.7 |

C[C@@H]1NC=NO[C@@H]1N

| product | barrier (kcal/mol) | reaction energy (kcal/mol) |
|---|---|---|
| CC(C=N)N/C=N\O | 55.7 ± 0.6 | 14.2 ± 0.6 |
| CC(C=N)NCN=O | 58.4 ± 0.6 | 33.0 ± 0.6 |
| C/C(=C/N)N/C=N\O | 60.9 ± 0.6 | 13.0 ± 0.6 |
| C/C=C\N.N=CN=O | 66.2 ± 0.6 | 52.4 ± 2.1 |

NC1=NN1CO.O=C(Cl)/N=N/Br

| product | barrier (kcal/mol) | reaction energy (kcal/mol) |
|---|---|---|
| N=C1N(CO)N1C(O)(Cl)/N=N/Br | 15.6 ± 0.8 | -10.2 ± 0.8 |
| N=C1N(CO)N1N(NBr)C(=O)Cl | 34.5 ± 0.8 | -1.2 ± 0.9 |
| NC1=NN1CON(Br)/N=C(\O)Cl | 38.4 ± 0.9 | 22.0 ± 0.8 |
| OCN1N=C1NN(Br)/N=C(\O)Cl | 39.8 ± 0.8 | 15.3 ± 0.8 |
| NC1(N(Br)/N=C(\[O-])Cl)N=[N+]1CO | 39.8 ± 2.2 | 17.3 ± 2.2 |

CC#C/N=C(/C)S

| product | barrier (kcal/mol) | reaction energy (kcal/mol) |
|---|---|---|
| CC=C=NC(C)=S | 22.0 ± 0.5 | -4.5 ± 0.5 |

COC(C)(F)Cl.O=C=C1NCN1

| product | barrier (kcal/mol) | reaction energy (kcal/mol) |
|---|---|---|
| CC(F)(Cl)OCC(O)=C1NCN1 | 66.7 ± 0.8 | -37.5 ± 0.8 |

C=NC(C)C=O.NCn1o[nH]ssc1=O

| product | barrier (kcal/mol) | reaction energy (kcal/mol) |
|---|---|---|
| C/C(C=O)=N/COC1SSNON1CN | 40.3 ± 1.1 | -2.6 ± 1.1 |

CCO/C(=C/OC)CN

| product | barrier (kcal/mol) | reaction energy (kcal/mol) |
|---|---|---|
| C=C.COCC(=O)CN | 48.2 ± 0.7 | 7.5 ± 0.6 |
| CCOC(C)(C=O)CN | 74.7 ± 2.1 | -21.0 ± 0.6 |
| CCOC1(COC)CN1 | 76.4 ± 0.7 | 10.7 ± 0.6 |
| CCO.COC=C=CN | 84.1 ± 0.6 | 25.7 ± 0.6 |

C/C=C1\C(O)=CCS[Si]1(C)O

| product | barrier (kcal/mol) | reaction energy (kcal/mol) |
|---|---|---|
| C=CC1=C(O)CCS[Si]1(C)O | 62.1 ± 0.8 | -4.4 ± 0.8 |
| CCC1=C(O)C=CS[Si]1(C)O | 64.4 ± 0.8 | -8.7 ± 0.8 |
| C=CC1=C=CCS[Si]1(C)O.O | 65.8 ± 0.8 | 39.1 ± 0.8 |
| C/C=C1\C#CCS[Si]1(C)O.O | 78.7 ± 0.8 | 49.0 ± 0.8 |

C=COBOC.N=C1OC(=O)C1=O

| product | barrier (kcal/mol) | reaction energy (kcal/mol) |
|---|---|---|
| C=COB(OC)OC(=N)C(=O)C=O | 27.4 ± 0.9 | -47.4 ± 0.9 |
| C=COB(OC)OC(=C=O)C(N)=O | 52.7 ± 0.9 | -58.5 ± 0.9 |
| C=COB(OC)OC1=C(O)OC1=N | 57.5 ± 2.2 | -24.1 ± 0.9 |
| C=COB(OC)OC1=C(O)C(=N)O1 | 60.4 ± 0.9 | -24.3 ± 0.9 |

NN/C=C1\CN1

| product | barrier (kcal/mol) | reaction energy (kcal/mol) |
|---|---|---|
| C=C([NH-])/C=[NH+]/N | 32.1 ± 2.0 | 10.6 ± 2.0 |
| N=[NH+][CH-]C1CN1 | 36.8 ± 0.4 | 0.0 ± 0.4 |
| [NH-]C1=CN[NH2+]C1 | 41.4 ± 0.4 | 17.3 ± 0.4 |
| C=[NH+]/[C-]=C/NN | 50.8 ± 0.5 | 22.2 ± 0.4 |
| N/N=C/C1CN1 | 55.8 ± 0.5 | -21.6 ± 0.4 |
| CN=C=CNN | 58.3 ± 0.4 | -9.9 ± 0.4 |
| NN[C@@H]1[C@H]2CN21 | 63.7 ± 0.5 | 2.7 ± 0.4 |

CC=C=C(C)C(=O)C(N)O

| product | barrier (kcal/mol) | reaction energy (kcal/mol) |
|---|---|---|
| CC=C=C(C)C(=O)C=O.N | 42.8 ± 0.7 | 17.3 ± 0.7 |
| C/C=C/C(C)=C=O.NC=O | 55.1 ± 0.7 | -4.2 ± 0.7 |
| CC=C=C(C)C(=O)C=N.O | 60.1 ± 0.7 | 14.9 ± 0.7 |
| CC=C=C(C)C=O.NC=O | 80.3 ± 0.7 | 4.8 ± 0.7 |